Calculated reaction path (gas phase, electronic energies; ±3 kJ/mol)

C=C(C)OC(CO)=C(F)F → CC1(C)OCC(=C(F)F)O1

Start (Å)
C -0.43 -1.97 1.39
C -0.55 -0.75 0.88
C -0.51 0.53 1.65
O -0.81 -0.65 -0.48
C -0.16 0.36 -1.16
C 1.27 0.13 -1.52
O 2.10 0.04 -0.38
C -0.86 1.43 -1.52
F -2.12 1.65 -1.23
F -0.37 2.42 -2.25
H -0.32 -2.11 2.45
H -0.49 -2.84 0.75
H 0.34 1.14 1.36
H -1.42 1.10 1.47
H -0.43 0.31 2.71
H 1.64 0.96 -2.12
H 1.33 -0.78 -2.12
H 1.87 -0.76 0.10

Saddle point (Å), 215 kJ/mol above the start
C -0.05 -1.85 1.18
C -0.38 -0.54 0.79
C -0.45 0.63 1.71
O -0.93 -0.41 -0.44
C -0.22 0.44 -1.27
C 1.25 0.07 -1.26
O 1.51 -0.22 0.08
C -0.83 1.42 -1.91
F -2.11 1.71 -1.81
F -0.23 2.20 -2.78
H 0.07 -2.05 2.24
H -0.43 -2.64 0.56
H -0.31 1.56 1.17
H -1.44 0.63 2.17
H 0.30 0.54 2.49
H 1.85 0.89 -1.64
H 1.40 -0.80 -1.90
H 1.07 -1.37 0.59

Product (Å), -78 kJ/mol from the start
C -0.10 -1.84 1.26
C 0.12 -0.48 0.65
C 0.28 0.63 1.68
O -0.99 -0.17 -0.21
C -0.47 0.51 -1.27
C 1.03 0.43 -1.23
O 1.24 -0.54 -0.21
C -1.22 1.12 -2.17
F -2.54 1.18 -2.16
F -0.71 1.74 -3.22
H -1.00 -1.83 1.87
H -0.21 -2.57 0.46
H 0.43 1.59 1.19
H -0.61 0.69 2.29
H 1.14 0.42 2.31
H 1.49 1.38 -0.97
H 1.46 0.06 -2.16
H 0.75 -2.11 1.88

Bond lengths, start to saddle to product (Å; atoms in order): O7-H18 0.96, 1.34, 2.66; C1-H18 2.91, 1.35, 1.09; C2-O7 3.04, 2.05, 1.41